Calculated reactions, lowest barriers found (gas phase, no zero-point energy; relative to separate molecules; products apart, ions in contact; closed-shell steps only; machine-learned potential)

C=C(CC)CP(C)Cl
- C=C(C)CC.C=PCl: energy change +28.4 ± 0.6 kcal/mol   Ea = 45.5 ± 0.6 kcal/mol
- C=PCC(=C)CC.Cl: energy change +42.4 ± 0.6 kcal/mol   Ea = 62.9 ± 0.6 kcal/mol
- CCC1(CC)CP1Cl: energy change +2.3 ± 0.6 kcal/mol   Ea = 82.2 ± 2.1 kcal/mol
- C.C=C1CCP(Cl)C1: energy change +4.3 ± 0.6 kcal/mol   Ea = 89.3 ± 0.6 kcal/mol
- C=C(C)CCP(C)Cl: energy change +0.2 ± 0.6 kcal/mol   Ea = 96.6 ± 0.6 kcal/mol


BC(C)NO.S[C@@H]1C[C@H]1Br
- C[C@@H](BC[C@@H](S)CBr)NO: energy change -44.9 ± 0.7 kcal/mol   Ea = 33.9 ± 0.7 kcal/mol


C[C@H]([C@H](C)N)[C@@H](O)Cl
- C/C(=C/O)C(C)N.Cl: energy change +18.0 ± 0.6 kcal/mol   Ea = 33.5 ± 0.6 kcal/mol
- C[C@H](N)[C@@H](C)C=O.Cl: energy change +15.0 ± 0.6 kcal/mol   Ea = 36.6 ± 0.6 kcal/mol
- C/C(=C\O)C(C)[NH3+].[Cl-]: energy change +12.2 ± 0.6 kcal/mol   Ea = 70.3 ± 0.6 kcal/mol
- C[C-]([C@H](C)[NH3+])[C@@H](O)Cl: energy change +70.2 ± 0.6 kcal/mol   Ea = 73.8 ± 0.6 kcal/mol
- C/C(=C\Cl)C(C)N.O: energy change +19.3 ± 0.6 kcal/mol   Ea = 83.3 ± 0.6 kcal/mol
- CCC(C)N.O=CCl: energy change +17.7 ± 0.6 kcal/mol   Ea = 87.0 ± 0.6 kcal/mol
- C.C[C@H](C=N)[C@@H](O)Cl: energy change +21.5 ± 0.6 kcal/mol   Ea = 91.0 ± 2.1 kcal/mol


CC(CO)CPN
- CC(C=P)CO.N: energy change +25.7 ± 0.5 kcal/mol   Ea = 61.8 ± 0.5 kcal/mol
- C=C(C)CPN.O: energy change +8.6 ± 0.5 kcal/mol   Ea = 72.8 ± 0.5 kcal/mol
- CC(C)COPN: energy change -15.6 ± 0.5 kcal/mol   Ea = 73.2 ± 0.5 kcal/mol
- C=O.CCCPN: energy change +19.4 ± 0.5 kcal/mol   Ea = 92.8 ± 0.5 kcal/mol
- CC(O)CCPN: energy change -2.0 ± 0.5 kcal/mol   Ea = 100.3 ± 0.5 kcal/mol


CC1=CCC(F)(C=S)C1
- C=C1C[C@@]2(F)C[C@@H]1[C@H]2S: energy change +12.0 ± 0.6 kcal/mol   Ea = 41.7 ± 0.6 kcal/mol
- C=CC1(C)CC(F)=CS1: energy change +5.4 ± 0.6 kcal/mol   Ea = 43.2 ± 0.6 kcal/mol
- C[C@@]12C=C[C@@](F)(CS1)C2: energy change -9.2 ± 0.6 kcal/mol   Ea = 48.4 ± 0.6 kcal/mol
- CC1=C[C@@]2(F)CS[C@@H]1C2: energy change -10.3 ± 0.6 kcal/mol   Ea = 50.3 ± 0.6 kcal/mol
- CC1=CC=C(C=S)C1.F: energy change +1.5 ± 0.6 kcal/mol   Ea = 58.2 ± 0.6 kcal/mol
- C[C@@]12C=C[C@@](F)(C1)[C@@H]2S: energy change +22.9 ± 0.6 kcal/mol   Ea = 61.7 ± 0.6 kcal/mol
- C=C1C[C@@]2(F)CS[C@@H]1C2: energy change -10.8 ± 0.6 kcal/mol   Ea = 70.0 ± 0.6 kcal/mol


NCC(=O)CCl.O=C(O)C1NO1
- N/C=C(/CCl)OC(O)(O)C1NO1: energy change +2.7 ± 0.8 kcal/mol   Ea = 36.7 ± 0.8 kcal/mol
- O.O=C(CCl)CNC(=O)C1NO1: energy change -9.4 ± 0.8 kcal/mol   Ea = 40.6 ± 0.8 kcal/mol


CC(C)(C(=O)F)[C@@H]1S[C@@H]1F
- CC(C)(C(=O)F)/C(S)=C\F: energy change +2.5 ± 0.7 kcal/mol   Ea = 55.6 ± 2.1 kcal/mol
- CC(C)(/C=C(\F)S)C(=O)F: energy change +2.4 ± 0.7 kcal/mol   Ea = 58.7 ± 2.1 kcal/mol
- CC(C)(C(=O)F)C(F)C=S: energy change +0.7 ± 0.7 kcal/mol   Ea = 66.3 ± 0.7 kcal/mol


CC/C=C(/C)C=O
- C/C=C\C(C)=C/O: energy change +6.9 ± 0.3 kcal/mol   Ea = 35.6 ± 0.3 kcal/mol
- C/C(=C/O)C1CC1: energy change +16.3 ± 0.3 kcal/mol   Ea = 65.3 ± 0.3 kcal/mol
- CC1=COC(C)C1: energy change -1.3 ± 0.3 kcal/mol   Ea = 65.7 ± 0.3 kcal/mol
- C=C1[C@@H](O)[C@@H]1CC: energy change +34.0 ± 0.3 kcal/mol   Ea = 67.4 ± 2.0 kcal/mol
- C=C/C(C)=C\OC: energy change +18.9 ± 0.3 kcal/mol   Ea = 77.1 ± 0.4 kcal/mol
- CC1=CCCC1O: energy change -5.7 ± 0.3 kcal/mol   Ea = 80.1 ± 0.3 kcal/mol


COC(F)CP.O=C1C=C1Br
- COC(F)CPCC(Br)=C=O: energy change -44.7 ± 0.8 kcal/mol   Ea = 32.3 ± 0.8 kcal/mol
- CO[C@@H](F)CPO[C@H]1C=C1Br: energy change -16.1 ± 0.8 kcal/mol   Ea = 58.2 ± 0.8 kcal/mol


C=C[C@@H](S)[C@@](C)(O)CC
- C/C=C(\S)C(C)(O)CC: energy change -2.2 ± 0.6 kcal/mol   Ea = 51.5 ± 0.6 kcal/mol
- C/C=C/S.C=C(O)CC: energy change +20.4 ± 0.6 kcal/mol   Ea = 59.6 ± 0.7 kcal/mol
- C/C=C(\C)O.C/C=C\S: energy change +20.0 ± 0.6 kcal/mol   Ea = 61.4 ± 0.6 kcal/mol
- C=C[CH-][SH2+].CCC(C)=O: energy change +71.0 ± 0.7 kcal/mol   Ea = 65.2 ± 0.7 kcal/mol
- C=CC(S)/C(C)=C\C.O: energy change +15.3 ± 0.6 kcal/mol   Ea = 76.1 ± 0.6 kcal/mol
- C=CC=S.CCC(C)O: energy change +21.2 ± 0.6 kcal/mol   Ea = 77.0 ± 0.7 kcal/mol
- C.C=CC(S)C(=O)CC: energy change +9.0 ± 0.6 kcal/mol   Ea = 89.1 ± 0.6 kcal/mol


CC(Cl)COCO
- C=O.CC(Cl)CO: energy change +15.2 ± 0.5 kcal/mol   Ea = 48.8 ± 0.5 kcal/mol
- C=CCOCO.Cl: energy change +21.3 ± 0.5 kcal/mol   Ea = 58.8 ± 0.5 kcal/mol
- C/C=C/OCO.Cl: energy change +18.2 ± 0.5 kcal/mol   Ea = 61.0 ± 0.5 kcal/mol
- CCC(Cl)OCO: energy change -4.0 ± 0.5 kcal/mol   Ea = 65.8 ± 0.5 kcal/mol


CC(N)([SiH3])OC(=C=NN)C=O
- CC(N)[SiH2]OC(=C=NN)C=O: energy change -35.6 ± 0.8 kcal/mol   Ea = 18.0 ± 0.8 kcal/mol
- CC(=N)[SiH3].N/N=C/C(=O)C=O: energy change -6.1 ± 0.8 kcal/mol   Ea = 28.1 ± 0.8 kcal/mol